Lowest calculated barriers found (gas phase, no zero-point energy; reactants and products apart; closed-shell steps only; machine-learned potential)

CN/C(Br)=N\C=O
* C/N=C(Br)/N=C\O, Ea = 6.7 ± 0.5 kcal/mol; ΔE = 4.0 ± 0.5 kcal/mol
* CO/C=N\C(=N)Br, Ea = 76.4 ± 0.5 kcal/mol; ΔE = 19.2 ± 0.5 kcal/mol

* * *

F[B-](F)(F)[NH+]1CC1c1ccncc1
* FB(F)NCC(F)c1ccncc1, Ea = 51.7 ± 0.9 kcal/mol; ΔE = 5.7 ± 0.9 kcal/mol
* C/C(=[NH+]\[B-](F)(F)F)c1ccncc1, Ea = 63.5 ± 2.2 kcal/mol; ΔE = -18.4 ± 0.9 kcal/mol
* C/[N+](=C\c1ccncc1)[B-](F)(F)F, Ea = 67.0 ± 0.9 kcal/mol; ΔE = -9.0 ± 0.9 kcal/mol
* C/C(=[NH+]/[B-](F)(F)F)c1ccncc1, Ea = 67.6 ± 2.2 kcal/mol; ΔE = -16.5 ± 0.9 kcal/mol
* F[B-](F)(F)[N+]12CC1C21C=CN=CC1, Ea = 79.6 ± 0.9 kcal/mol; ΔE = 50.9 ± 0.9 kcal/mol

* * *

C=C([SiH3])C=N.O=C(CS)CCl
* N=CC(=[SiH2])CC(O)(CS)CCl, Ea = 43.9 ± 0.8 kcal/mol; ΔE = 1.0 ± 0.8 kcal/mol
* N=C=C([SiH3])COC(CS)CCl, Ea = 46.0 ± 0.8 kcal/mol; ΔE = -0.6 ± 0.8 kcal/mol
* N=CC([SiH3])CSCC(=O)CCl, Ea = 53.0 ± 0.8 kcal/mol; ΔE = -20.3 ± 0.8 kcal/mol

* * *

CPCCC(C)(C)C
* C=PC.CC(C)(C)C, Ea = 87.4 ± 2.1 kcal/mol; ΔE = 22.2 ± 0.6 kcal/mol
* C=C.CPC(C)(C)C, Ea = 92.6 ± 2.1 kcal/mol; ΔE = 26.5 ± 0.6 kcal/mol
* CP1CCC(C)(C)C1.[H][H], Ea = 96.5 ± 2.1 kcal/mol; ΔE = 13.0 ± 0.6 kcal/mol

* * *

CN(N)C1(F)CCOC1
* C[N+](=N)[C-]1CCOC1.F, Ea = 27.6 ± 0.6 kcal/mol; ΔE = 30.0 ± 0.6 kcal/mol
* C=CC(F)(CO)N(C)N, Ea = 80.9 ± 0.6 kcal/mol; ΔE = 9.5 ± 0.6 kcal/mol
* C/N=C(\F)COCCN, Ea = 112.9 ± 0.7 kcal/mol; ΔE = -5.7 ± 0.6 kcal/mol

* * *

CC1N/C1=N\C(F)=S
* CC1N=C1/N=C(/F)S, Ea = 12.3 ± 0.6 kcal/mol; ΔE = 3.2 ± 0.6 kcal/mol
* C/C=C1/N=C(F)SN1, Ea = 24.7 ± 0.6 kcal/mol; ΔE = -19.9 ± 0.6 kcal/mol
* CC1N=C1N=C=S.F, Ea = 30.4 ± 0.6 kcal/mol; ΔE = 4.3 ± 0.6 kcal/mol
* C=CC(=N)NC(F)=S, Ea = 42.2 ± 0.6 kcal/mol; ΔE = -29.1 ± 0.6 kcal/mol